Calculated reaction energies (gas phase, electronic energies; products apart; from a machine-learned potential, ±0.6 kcal/mol)

Reactions of CC(C)=C=C1CN1C=O
* CC1(C)C#CCN=CO1, reaction energy +5.5 kcal/mol
* C=c1ncoc1=C(C)C, reaction energy -48.1 kcal/mol
* CC(C)=C=CCN=C=O, reaction energy -40.0 kcal/mol
* CC(C)C#CCN=C=O, reaction energy -35.7 kcal/mol
* C=C(C)C#CCNC=O, reaction energy -28.5 kcal/mol
Reactions of CSC(C)OC(=O)F
* C=CSC.O=C(O)F, reaction energy +15.9 kcal/mol
* CC1OC(=O)CS1.F, reaction energy +3.7 kcal/mol
* CC=S.COC(=O)F, reaction energy +23.5 kcal/mol
* CC(O)SCC(=O)F, reaction energy +3.2 kcal/mol
* CC(=O)F.CSC=O, reaction energy +8.1 kcal/mol